Calculated reactions (electronic energies, gas phase; closed-shell steps only; ±3 kJ/mol)

Reactions of C=C(C)CC(=[NH2+])OC(C)(C)C
- C=C(C)CC(=N)[OH+]C(C)(C)C: activation energy 234 kJ/mol  ([1,3] hydrogen shift)